Computed reactions, easiest found (electronic energies, gas phase; reactants and products apart; machine-learned potential, ±0.6 kcal/mol)

Start: C=C/C=C\NC.SSC1=NNC1

| product | reaction energy (kcal/mol) | barrier (kcal/mol) |
|---|---|---|
| CN[C@@H]1C=CC[C@]2(SS)CNN12 | -29.2 | 22.0 |

Start: CC/C(C)=C\C(=O)Br

| product | reaction energy (kcal/mol) | barrier (kcal/mol) |
|---|---|---|
| CCC(C)(Br)C=C=O | 11.1 | 36.8 |
| Br.C/C=C(\C)C=C=O | 29.2 | 39.0 |
| C/C=C(C)/C=C(\O)Br | 19.8 | 39.5 |
| C/C=C(C)\C=C(/O)Br | 19.8 | 41.2 |
| Br.C=C(C=C=O)CC | 30.1 | 43.8 |
| C=C(/C=C(\O)Br)CC | 20.9 | 67.9 |
| CCC(C)=C=C(O)Br | 35.9 | 80.3 |